Addition, calculated (gas phase, electronic energies; relative to separate molecules; ±0.8 kcal/mol)

(barrier; kcal/mol)
- C/C(O)=C/CN.Cc1o[nH]ooc1Cl → CC(=O)[C@@H](CN)[C@@]1(Cl)OONO[C@@H]1C: 40.7
- N#CCC=N.O=C=C1CC1O → N=CCC(=N)C(=O)C1=C(O)C1: 48.1
- C/C(F)=C\S.C=C(Br)CCC → C=C(F)[C@@H](S)[C@](C)(Br)CCC: 43.3
- C#CC(Br)CC.O[C@@]1(Cl)C[C@@H]1F → C=C(O[C@@]1(Cl)C[C@@H]1F)[C@H](Br)CC: 50.0
- CC#CNO.CC(=S)N1N=CO1 → CC#CN(O)C(C)(S)N1N=CO1: 25.3
- CC(C)=CNN.CNCNC=S → CNCNC(S)C(C)(C)/C=N/N: 17.6